Isomers, calculated energies in kJ/mol (electronic energies, gas phase; best shapes found; ±2 kJ/mol)

| isomer | energy |
|---|---|
| C=C1C=CSCC1 | 0 |
| C=C1CC[C@H]2S[C@@H]12 | 14 |
| C=CC(=C)/C=C\S | 94 |
| C=CC(=C)CC=S | 97 |
| C1=C2CCSC1C2 | 218 |

| isomer | energy |
|---|---|
| C[C@H](N=C=O)[C@@H](O)C=O | 0 |
| CCN1C(=O)OC1C=O | 57 |
| C[C@H]1[C@@H](O)[C@H]2OC(=O)N12 | 107 |
| CC(C=O)N1[CH-][OH+]C1=O | 372 |

| isomer | energy |
|---|---|
| COC(C#N)CO | 0 |
| COC1COC1=N | 52 |
| COCCOC#N | 63 |
| COC(=C=N)CO | 118 |
| COC1=C(N)OC1 | 129 |

| isomer | energy |
|---|---|
| C=C/C=C(/F)C1(CC)CP1 | 0 |
| C=C/C=C(F)/C(=C\C)CP | 13 |
| C=C=C/C(F)=C(/CC)CP | 69 |

| isomer | energy |
|---|---|
| S[C@H]1CC[C@@H](Br)N1 | 0 |
| S[C@H]1C[C@@H](Br)CN1 | 23 |
| S[C@@H]1NCC[C@@H]1Br | 28 |
| [S-][C@H]1C[C@@H](Br)C[NH2+]1 | 107 |

| isomer | energy |
|---|---|
| CN[C@H]1C=CC[C@@H]1C | 0 |
| C/N=C/[C@]1(C)C[C@H]1C | 50 |
| C=CC/C(C)=C/NC | 59 |
| C=C/C=C(\C)CNC | 60 |